Calculated relative energies of isomers, kJ/mol (electronic energies, gas phase; best shapes found; from a machine-learned potential, ±3 kJ/mol)

| isomer | energy |
|---|---|
| N/N=C/C1=CCC(N)O1 | 0 |
| NC/C=C\C(=O)/C=N/N | 26 |
| N=CC/C=C(O)/C=N/N | 27 |
| N/N=C/C(=O)[C@@H]1C[C@H]1N | 37 |
| C/C=C(/C=N/N)OC=N | 45 |
| NN/C=C1\C=CC(N)O1 | 49 |